Calculated relative energies of isomers, kcal/mol (gas phase, electronic energies; best shapes found; from a machine-learned potential, ±0.6 kcal/mol)

| isomer | energy |
|---|---|
| CC1COC(Cl)=NC1=O | 0 |
| CC1=C(O)N=C(Cl)OC1 | 11 |
| C=CCOC(Cl)N=C=O | 19 |

| isomer | energy |
|---|---|
| CC(=O)C1=NN=CCC1C | 0 |
| C[C@H]1C[C@H](C)C(=C=O)N=N1 | 16 |
| CC1=NN2C(=O)[C@@H]2[C@@H](C)C1 | 22 |
| C=CCC(C)C(=C=O)N=N | 32 |

| isomer | energy |
|---|---|
| CC1CCN/C1=C\F | 0 |
| C=CC(C)C(=N)CF | 9 |
| C=N/C(=C\F)C(C)C | 16 |
| CC1CC=[NH+][C-]1CF | 29 |
| C[C@H]1[C@H]2CN[C@@]12CF | 34 |
| CC1=C([CH-]F)[NH2+]CC1 | 59 |

| isomer | energy |
|---|---|
| CSC(=O)C(C)=N | 0 |
| CSC1=C(C)NO1 | 69 |
| C/[S+]=C1\O[N-]C1C | 98 |